Calculated reaction path (electronic energies, gas phase; from a machine-learned potential, ±0.5 kcal/mol)

C[C@H]1[C@H]2C[C@@H](F)[C@@H]12 → C=CC(C)/C=C/F

Start (Å)
C -0.438 -1.055 1.454
C -0.861 0.134 0.629
C 0.065 1.159 0.064
C 1.365 0.505 -0.401
C 0.534 -0.314 -1.409
F 0.694 -1.692 -1.387
C -0.760 0.235 -0.866
H -0.185 -0.743 2.467
H -1.254 -1.774 1.515
H 0.417 -1.571 1.027
H -1.786 0.586 0.970
H -0.077 2.215 0.220
H 2.056 1.182 -0.894
H 1.898 -0.074 0.350
H 0.711 0.005 -2.433
H -1.617 0.480 -1.474

Saddle point (Å), 48 kcal/mol above the start
C -0.728 -0.761 1.570
C -0.830 0.351 0.535
C 0.394 1.188 0.322
C 1.491 0.450 -0.121
C 0.355 -0.132 -1.607
F 0.477 -1.250 -2.409
C -0.866 -0.104 -0.890
H -0.550 -0.338 2.561
H -1.652 -1.339 1.600
H 0.083 -1.449 1.339
H -1.701 0.970 0.758
H 0.289 2.238 0.093
H 2.355 0.962 -0.525
H 1.711 -0.508 0.332
H 0.761 0.688 -2.180
H -1.765 -0.479 -1.370

Product (Å), -7 kcal/mol from the start
C -0.514 -0.893 1.299
C -0.643 0.251 0.297
C 0.572 1.131 0.219
C 1.722 0.933 0.861
C -0.267 -0.272 -2.123
F -0.678 -0.809 -3.286
C -1.044 -0.291 -1.049
H -0.328 -0.516 2.304
H -1.431 -1.481 1.320
H 0.302 -1.558 1.019
H -1.471 0.889 0.630
H 0.475 1.998 -0.424
H 2.543 1.628 0.751
H 1.877 0.085 1.513
H 0.725 0.147 -2.188
H -2.017 -0.758 -1.134

Changing bonds at start, saddle and product (Å; atoms numbered as listed): C3-C7 1.55, 2.17, 2.50; C4-C5 1.54, 1.96, 3.78